Partners for C=C=CCCO: lowest computed barriers found (gas phase, no zero-point energy; relative to separate molecules; from a machine-learned potential)

| partner | products | barrier (eV) | reaction energy (eV) |
|---|---|---|---|
| cyclopentadiene | OCC/C=C1\C[C@@H]2C=C[C@H]1C2 | 0.87 ± 0.02 | -1.70 ± 0.02 |
| aniline | C=C1[C@@H]2C=C[C@@H](C(N)=C2)[C@H]1CCO | 1.55 ± 0.04 | -0.46 ± 0.04 |
| acetic acid | C=C(CCCO)OC(C)=O | 1.59 ± 0.02 | -1.21 ± 0.02 |
| isoprene | CC1=CCC/C(=C/CCO)C1 | 1.24 ± 0.02 | -2.38 ± 0.02 |
| nitrone | CN1CC/C(=C\CCO)O1 | 0.63 ± 0.03 | -2.06 ± 0.03 |
| formonitrile oxide | OCC/C=C1\CC=NO1 | 0.67 ± 0.03 | -2.57 ± 0.03 |
| ethanol | CCO/C(C)=C/CCO | 2.10 ± 0.02 | -1.43 ± 0.02 |
| methyl vinyl ether | COCCCC#CCCO | 1.59 ± 0.02 | -0.96 ± 0.02 |
| ozone | C=C1OOOC1CCO | 0.20 ± 0.02 | -3.00 ± 0.02 |